Computed reactions, easiest found (electronic energies, gas phase; products apart; closed-shell steps only)

reaction, reaction energy, barrier (kcal/mol)
C=CS(=O)(=O)CCc1ccncc1>>C=C=S(=O)(O)CCc1ccncc1  58 ± 1  67 ± 1
C=CS(=O)(=O)CCc1ccncc1>>O=S1(O)=CCc2cnccc2CC1  23 ± 1  75 ± 1
C=CS(=O)(=O)CCc1ccncc1>>C=CS(=O)(=O)C=C.c1ccncc1  29 ± 1  93 ± 2
S=C=C=NC1CS1>>C=[S+]/C=N\C#C[S-]  26 ± 2  38 ± 2
S=C=C=NC1CS1>>N#CC(=S)CC=S  -36 ± 2  42 ± 2
S=C=C=NC1CS1>>C=C(S)N=C=C=S  -2 ± 2  62 ± 2